Calculated barriers (electronic energies, gas phase; ±0.6 kcal/mol)

Start: CCC1CCN1SC#CN

| product | barrier (kcal/mol) |
|---|---|
| CCC1=NCC1.NC=C=S | 34.4 |
| CCC1CC=N1.NC=C=S | 36.6 |
| CCC1CCN1.N=C=C=S | 45.6 |

Start: C=NC(F)(OC)C(=C)C

| product | barrier (kcal/mol) |
|---|---|
| F.[CH]/N=C(/OC)C(=C)C | 40.8 |
| C=C(C)/C(F)=N/C.C=O | 44.5 |
| C#N.COC(F)=C(C)C | 48.0 |
| C=C(C)/C(F)=N\C.C=O | 50.7 |
| C=NC(F)=C(C)C.C=O | 53.1 |
| C=C1CCNC1(F)OC | 64.1 |
| C#CC.C/N=C(/F)OC | 70.2 |

Start: CC1N=CC(F)=C1Cl

| product | barrier (kcal/mol) |
|---|---|
| CC1=NC=C(F)C1Cl | 34.4 |
| Cc1[nH]cc(F)c1Cl | 34.7 |
| CC1(Cl)C=NC=C1F | 48.8 |
| Cn1cc(F)c(Cl)c1 | 54.4 |